Addition, calculated barrier and reaction energy (gas phase, no zero-point energy; relative to separate molecules; closed-shell steps only; from a machine-learned potential, ±0.04 eV)

(barrier, reaction energy; eV)
CC(=N)CC#N.Cc1nnc[nH]1 | C/C(=C\C#N)NC1(C)NC=NN1 | 1.33 | 0.17
C1=NC2=C(C1)C2.O=CC1=CC1=O | O=C=C1C(=O)[C@H]1[C@]12C[C@H]1CC=N2 | 0.39 | -3.95
N#CC(=O)CS.SC1C=NCO1 | N#C[C@](O)(CS)[C@H]1N=CO[C@@H]1S | 1.64 | -1.20
CC(F)C(=O)Br.CS/C=C1/CO1 | CSCC1(O/C(Br)=C(/C)F)CO1 | 1.73 | -0.38
ClN1CC=CO1.N=C=C(Cl)CO | N#C[C@](Cl)(CO)[C@H]1CON(Cl)C1 | 1.02 | -2.24
C1NSNCS1.COC(=S)CO | CO[C-](CO)[SH+]N1CSCNS1 | 2.65 | 2.12
CC1=CC(O)S1.O=C1OC(=O)C1=S | CC1(SC2C(=O)OC2=O)C=C(O)S1 | 0.70 | -1.28
O=CPC1CS1.S=C/N=C/Br | O=CP(S/C=N\CBr)C1CS1 | 0.93 | -1.58
C=C=C1NC1O.O/C=C(/F)S | C/C(=C1\N[C@H]1O)[C@@H](O)C(F)=S | 0.70 | -2.14
COC#CS.O=c1[nH]scc1Cl | COC(=C=S)[C@H]1SNC(=O)[C@@H]1Cl | 1.04 | -1.39